Computed reactant, transition state and product (gas phase, no zero-point energy; machine-learned potential, ±0.7 kcal/mol)

NC/N=C(\S)C=C(N)N → N=C(N)/C=C(/S)NCN ([1,5] hydrogen shift)

Reactant (Å):
N 2.446 -1.183 1.503
C 1.816 0.121 1.379
N 0.761 0.015 0.405
C -0.065 0.974 0.203
S -0.033 2.573 1.015
C -1.189 0.876 -0.696
C -1.613 -0.300 -1.245
N -0.927 -1.471 -1.154
N -2.808 -0.394 -1.940
H 2.854 -1.442 0.614
H 3.198 -1.142 2.179
H 2.519 0.909 1.066
H 1.420 0.400 2.361
H 1.218 2.513 1.479
H -1.744 1.776 -0.912
H -0.132 -1.425 -0.521
H -1.491 -2.304 -1.128
H -2.749 -0.964 -2.770
H -3.246 0.493 -2.122

Transition state (Å), 9.5 kcal/mol above it:
N 2.275 -1.320 1.388
C 1.719 0.022 1.371
N 0.662 0.041 0.395
C -0.128 1.071 0.175
S 0.061 2.641 0.982
C -1.235 0.967 -0.671
C -1.585 -0.292 -1.204
N -0.804 -1.330 -0.991
N -2.774 -0.424 -1.895
H 2.741 -1.508 0.509
H 2.970 -1.397 2.117
H 2.466 0.790 1.125
H 1.336 0.244 2.371
H 1.372 2.552 1.221
H -1.839 1.836 -0.879
H 0.130 -0.923 -0.214
H -1.160 -2.228 -1.280
H -2.795 -1.155 -2.585
H -3.178 0.437 -2.220

Product (Å), at 2.2 kcal/mol:
N 2.590 -1.127 1.367
C 1.586 -0.096 1.535
N 0.834 -0.015 0.300
C 0.001 1.011 -0.015
S 0.382 2.650 0.542
C -1.138 0.876 -0.748
C -1.698 -0.404 -1.156
N -1.083 -1.515 -0.930
N -2.947 -0.318 -1.751
H 3.309 -0.820 0.724
H 3.029 -1.338 2.251
H 1.980 0.894 1.766
H 0.943 -0.397 2.369
H 1.687 2.615 0.239
H -1.655 1.776 -1.043
H 0.451 -0.909 -0.024
H -1.623 -2.314 -1.253
H -3.228 -1.113 -2.296
H -3.188 0.566 -2.165

Bond lengths, start to saddle to product (Å; atoms in order): N8-H16 1.02, 1.28, 1.88; N3-H16 1.93, 1.26, 1.02


CNC(=S)[C@H](C)[C@H](Cl)PO → CN[C@]1(S)OP[C@@H](Cl)[C@H]1C

Reactant (Å):
C -1.745 -1.070 2.041
N -1.385 -0.417 0.801
C -0.403 -0.857 0.003
S 0.403 -2.270 0.271
C -0.079 0.092 -1.141
C 0.246 -0.634 -2.436
C 1.013 1.107 -0.756
Cl 2.645 0.363 -0.656
P 0.657 2.070 0.790
O 1.148 1.062 1.966
H -0.899 -1.069 2.728
H -2.582 -0.534 2.481
H -2.025 -2.103 1.847
H -1.770 0.495 0.619
H -0.966 0.714 -1.307
H -0.605 -1.236 -2.754
H 0.481 0.086 -3.220
H 1.094 -1.298 -2.294
H 1.082 1.843 -1.560
H 1.793 2.899 0.625
H 1.940 0.563 1.720

Transition state (Å), 40.5 kcal/mol above it:
C -1.928 -1.171 1.864
N -1.458 -0.451 0.686
C -0.225 -0.457 0.249
S 0.851 -1.750 0.766
C 0.054 0.394 -0.975
C 0.072 -0.502 -2.213
C 1.276 1.317 -0.848
Cl 2.824 0.436 -1.115
P 1.116 2.120 0.830
O 0.953 0.816 1.702
H -1.314 -0.887 2.717
H -2.962 -0.890 2.035
H -1.857 -2.241 1.709
H -2.048 0.291 0.342
H -0.790 1.088 -1.060
H -0.867 -1.049 -2.308
H 0.208 0.112 -3.101
H 0.890 -1.214 -2.153
H 1.227 2.052 -1.649
H 2.498 2.461 0.911
H 1.520 -0.670 1.375

Product (Å), at 10.3 kcal/mol:
C -1.929 -1.081 1.848
N -1.505 -0.599 0.534
C -0.173 -0.109 0.449
S 0.936 -1.488 0.912
C 0.096 0.479 -0.949
C 0.181 -0.532 -2.074
C 1.265 1.469 -0.836
Cl 2.860 0.829 -1.347
P 1.266 1.992 0.969
O -0.001 1.020 1.346
H -1.727 -0.370 2.650
H -2.998 -1.276 1.803
H -1.430 -2.020 2.076
H -2.124 0.141 0.228
H -0.778 1.119 -1.123
H -0.714 -1.149 -2.074
H 0.263 -0.023 -3.034
H 1.044 -1.180 -1.956
H 1.099 2.322 -1.488
H 2.348 1.142 1.312
H 2.064 -0.885 0.519

Bond lengths, start to saddle to product (Å; atoms in order): O10-H21 0.97, 1.63, 2.93; C3-O10 3.15, 2.26, 1.45; S4-H21 3.53, 1.41, 1.34


CCCOC(=S)N=S → CCC=O.S=C=NS

Reactant (Å):
C 0.963 -1.751 -0.689
C 1.295 -0.634 0.290
C 0.370 0.549 0.159
O -0.954 0.080 0.527
C -1.988 0.894 0.403
S -3.509 0.493 0.808
N -1.724 2.100 -0.255
S -1.762 3.470 0.512
H 1.651 -2.585 -0.570
H 1.035 -1.399 -1.718
H -0.047 -2.120 -0.526
H 1.250 -1.000 1.316
H 2.313 -0.273 0.123
H 0.337 0.929 -0.862
H 0.649 1.358 0.834

Transition state (Å), 30.2 kcal/mol above it:
C 1.020 -1.096 -1.219
C 1.323 -0.530 0.159
C 0.181 0.253 0.738
O -0.997 -0.288 0.621
C -2.230 0.555 0.848
S -3.328 -0.031 1.886
N -2.193 1.520 -0.021
S -0.942 2.417 -0.470
H 1.878 -1.647 -1.596
H 0.792 -0.295 -1.922
H 0.166 -1.768 -1.184
H 1.535 -1.336 0.869
H 2.203 0.113 0.143
H 0.123 1.384 -0.129
H 0.350 0.857 1.631

Product (Å), at -21.8 kcal/mol:
C 1.753 -1.672 -0.765
C 1.253 -1.047 0.524
C 0.393 0.161 0.320
O 0.078 0.589 -0.769
C -2.823 1.551 1.021
S -2.785 0.564 2.253
N -2.923 2.337 0.128
S -2.264 2.896 -1.300
H 2.352 -2.554 -0.551
H 2.364 -0.963 -1.321
H 0.923 -1.961 -1.404
H 0.659 -1.750 1.116
H 2.076 -0.746 1.177
H -1.210 2.055 -1.315
H 0.036 0.657 1.237

Changing bonds at start, saddle and product (Å; atoms numbered as listed): C3-H14 1.09, 1.43, 2.97; O4-C5 1.32, 1.51, 3.54; S8-H14 3.57, 1.52, 1.35